Computed reactions, easiest found (electronic energies, gas phase; reactants and products apart; closed-shell steps only; ±0.03 eV)

Start: ON(CCl)NN1CC1

| product | barrier (eV) | reaction energy (eV) |
|---|---|---|
| ClC/N=N/N1CC1.O | 1.35 | -0.98 |
| Cl.OC/N=N/N1CC1 | 1.73 | -1.03 |
| NN1CC1.O=NCCl | 2.27 | +0.67 |

Start: OCCCC(Cl)Br

| product | barrier (eV) | reaction energy (eV) |
|---|---|---|
| Br.OCC/C=C\Cl | 2.41 | +0.78 |
| Cl.OCC/C=C\Br | 2.67 | +0.72 |
| Cl.OCC/C=C/Br | 2.68 | +0.72 |
| C=CCC(Cl)Br.O | 3.06 | +0.53 |
| OCCC(Cl)CBr | 3.39 | -0.11 |
| OCCC(Br)CCl | 3.64 | -0.13 |
| C=CBr.OCCCl | 3.98 | +1.01 |
| C=O.CCC(Cl)Br | 4.07 | +0.78 |

Start: CC(=O)C1=C(C)NC1

| product | barrier (eV) | reaction energy (eV) |
|---|---|---|
| C=C(C(C)=N)C(C)=O | 1.27 | -0.52 |
| C=C1NC/C1=C(\C)O | 1.49 | +0.48 |
| CC(=N)C1=C(C)OC1 | 1.86 | +0.35 |
| CC1=NC/C1=C(/C)O | 3.21 | +0.22 |
| CC1=NC/C1=C(\C)O | 3.42 | +0.25 |

Start: CN=C1CCC1.O=C1OC(=O)C1=S

| product | barrier (eV) | reaction energy (eV) |
|---|---|---|
| C=NC1(OC2OC(=O)C2=S)CCC1 | 1.79 | -0.14 |

Start: N/C(F)=N/OC(=O)Cl

| product | barrier (eV) | reaction energy (eV) |
|---|---|---|
| N=C(F)NOC(=O)Cl | 2.24 | +0.18 |
| NC1=NOC(F)(Cl)O1 | 2.56 | +0.03 |

Start: CC#C/C(=C\CO)OCS

| product | barrier (eV) | reaction energy (eV) |
|---|---|---|
| CC=C=C(/C=C/O)OCS | 1.86 | -0.18 |
| C=S.CC#C/C(O)=C\CO | 1.91 | +0.63 |
| CC=C=C=CCO.O=CS | 2.30 | +0.41 |
| C=CC(=C=C(C)O)OCS | 2.46 | -0.30 |
| C/C=C1/OCC=C1OCS | 2.78 | -1.14 |
| CC1=C=C(OCS)CCO1 | 2.95 | +0.03 |
| CC#C[C@@H](OCS)[C@H]1CO1 | 3.36 | +0.58 |

Start: CC1=C(C)C(CO)CP1

| product | barrier (eV) | reaction energy (eV) |
|---|---|---|
| C=O.CC1=CCPC1C | 1.97 | +0.89 |
| C[C@@H]1[C@H]2CO[C@]1(C)PC2 | 3.31 | -0.11 |
| CC1=C(C)C(C)COP1 | 3.79 | -0.36 |
| C=O.CC1=C(C)PCC1 | 3.97 | +0.85 |
| CC(=P)/C(C)=C(\C)CO | 4.05 | +1.00 |
| C/P=C(C)\C(C)=C/CO | 4.31 | +0.82 |

Start: C=C/C(C)=N/C(N)=C=S

| product | barrier (eV) | reaction energy (eV) |
|---|---|---|
| C=CC(=C)/N=C(/N)C=S | 0.93 | -0.63 |
| C=C/C(C)=N/C(=N)C=S | 2.02 | -0.52 |
| C=C=C(C)NC(N)=C=S | 2.94 | +0.92 |